Loss of acetaldehyde: 8 computed examples (electronic energies, gas phase; products apart; closed-shell steps only; machine-learned potential)

reaction energy in kcal/mol
- C=C([C@H](C)O)[C@@](C)(F)CCl → C=CC(C)(F)CCl.CC=O: 13.2 ± 0.7
- CCOC(C=N)CO → CC=O.N/C=C/CO: 7.4 ± 0.6
- C=COC(=O)C(CC)C1CC1 → CC=O.CCC(=C=O)C1CC1: 28.1 ± 0.4
- C[C@H](O)[C@]1(C)O[C@H]1C → C/C=C(/C)O.CC=O: 4.5 ± 0.3
- CCCC(C)=C=COC(C)O → CC=O.CCC/C(C)=C/C=O: -11.5 ± 0.4
- CON=C=C=C=C(Br)C(C)O → CC=O.CON=C=C=C=CBr: 17.4 ± 0.8
- CCON/C(C)=C(\C)F → CC(=N)C(C)F.CC=O: -33.5 ± 0.6
- CCCC(C)=C=COC(C)O → CC=O.CCCC(C)=C=CO: 13.9 ± 0.4